Addition, calculated (gas phase, electronic energies; relative to separate molecules; closed-shell steps only)

barrier, reaction energy in eV
C=COC.O/C=C/[SiH3] | CO[C@@H](C)[C@@H](O)C=[SiH2] | 2.03 ± 0.02 | 0.06 ± 0.02
O/C=C\C1CO1.c1c[nH]cn1 | O/C(=C\[C@@H]1CO1)[C@H]1N=CCN1 | 2.57 ± 0.03 | 0.13 ± 0.03
Br.CO/C=C/O | COC(Br)CO | 0.71 ± 0.02 | -1.09 ± 0.02
Nc1ccccc1.O/C=C/C(F)F | NC1=C[C@@H]([C@H](C=O)C(F)F)CC=C1 | 1.79 ± 0.04 | 0.25 ± 0.04
CC(=O)/C=C\O.S | CC(=O)C(S)CO | 2.79 ± 0.09 | -0.33 ± 0.02
CS.CS(=O)/C=C\O | C[S+](O)[CH-]C(O)CS | 3.16 ± 0.02 | 0.38 ± 0.02
CC(C)(C)/C=C/O.Cl | CC(C)(C)CC(O)Cl | 1.08 ± 0.02 | -0.80 ± 0.02
Nc1ccccc1.O/C=C/CF | NC1=CC=CC[C@@H]1[C@H](C=O)CF | 1.92 ± 0.04 | 0.08 ± 0.04
CC(=O)/C=C\O.CNC | C/C(O)=C/C(O)N(C)C | 1.04 ± 0.03 | -0.27 ± 0.03
C=COC.O/C=C\S | CO[C@@H](C)[C@H](S)C=O | 1.32 ± 0.02 | -1.13 ± 0.02